Easiest reactions found, calculated (electronic energies, gas phase; products apart)

BrC12CN1[C]O2

| product | barrier (eV) | reaction energy (eV) | kind |
|---|---|---|---|
| [C-]#[N+]CC(=O)Br | 0.51 ± 0.02 | -3.56 ± 0.02 |  |
| BrC1=NC1.[C-]#[O+] | 1.11 ± 0.09 | -2.38 ± 0.02 | retro-[2+2] cycloaddition |